Reactions found by calculation (electronic energies, gas phase)

reactant: CC1CCC2=C1[NH:1][CH2:2]2
product: CC1CCC(=[CH2:2])C1=[NH:1]
bonds: broken N1–C2
barrier: 27.4 ± 0.6 kcal/mol
reaction energy: -35.9 ± 0.6 kcal/mol

---

reactant: CC1=NC=[C:2]=C1N=[C:1]=S
product: CC1=NC=[C:2]2C1=N[C:1]2=S
bonds: formed C1–C2
barrier: 21.0 ± 2.1 kcal/mol
reaction energy: -9.9 ± 2.1 kcal/mol

reactant: S=C=NC1=C=C[N:2]=C1[CH3:1]
product: S=C=NC1=C=C[NH:2]C1=[CH2:1]
bonds: broken C1–H3; formed N2–H3
barrier: 53.2 ± 2.1 kcal/mol
reaction energy: -14.0 ± 2.1 kcal/mol

reactant: CC1=N[CH:2]=[C:1]=C1N=C=S
product: CC1=C(N=C=S)[CH:1]=[C:2]=N1
bonds: broken C2–H3; formed C1–H3
barrier: 61.1 ± 2.1 kcal/mol
reaction energy: -2.8 ± 2.1 kcal/mol